[1,5] hydrogen shift, calculated barrier (gas phase, no zero-point energy; closed-shell steps only; from a machine-learned potential)

(barrier; kcal/mol)
C/N=C(OC)/C(=C\N)SNC>>CNS/C(C=N)=C(/NC)OC  8 ± 1
C=C1/C(=C(/C)O)COC1(C)Cl>>CC(=O)C1=C(C)C(C)(Cl)OC1  23 ± 1
C=CN(N)C(=O)NC>>C/C=[N+](N)\C([O-])=N\C  38 ± 1
N/C=N/C1=C(Cl)C(Cl)=C(N)C1>>N/C=N/C1=CC(N)C(Cl)=C1Cl  38 ± 1
C=C(/C=C(\C)CCC)OC>>C=C(/C=C(\C)OC)CCC  40 ± 1
C=C(OC)C1=C(C)CO1>>C=C1CO/C1=C(/C)OC  46 ± 1
C=C(Br)C(=N)C(C)CN>>C/C(Br)=C(/[NH-])C(C)C=[NH2+]  53 ± 2
C=CC/C=C/C([O-])F>>C=C[CH-]/C=C/C(O)F  54 ± 1
C=C(N)C(C)=C(C)C>>C=C(C)/C(C)=C(/C)N  62 ± 1
CC(=N)/C=C/C#C/C=C/S>>CC(=N)/C=C/C=C=CC=S  65 ± 1